Calculated reactions (gas phase, no zero-point energy; ±0.7 kcal/mol)

**FOC1=C=C(Br)SCCO1**

| product | barrier (kcal/mol) |
|---|---|
| C=CS/C(Br)=C/C(=O)OF | 44.1 |
| O=C(OF)C1=C(Br)SCC1 | 48.8 |